Calculated reactions and barriers (gas phase, no zero-point energy; relative to separate molecules; products in contact; ±2 kcal/mol)

reactant: C#CC=[C:2]=NC.CN1CN[PH:1]C1
product: C#C/C=[CH:2]/[N-]C.CN1C[NH+]=[P:1]C1
bonds: broken P1–H3; formed H3–C2
reaction energy: +14 kcal/mol
barrier: 26 kcal/mol